Computed reactions, easiest found (gas phase, electronic energies; reactants and products apart; from a machine-learned potential)

{"reactant": "C=C(C)N[SiH3].Cc1ccoc1C", "reactions_kcal_mol": [{"product": "CC1=C[C@@H]2C[C@@](C)(N[SiH3])[C@@]1(C)O2", "reaction_energy": -9, "barrier": 29, "error": 1, "type": "[4+2] cycloaddition"}, {"product": "Cc1occc1CCC(C)N[SiH3]", "reaction_energy": -16, "barrier": 95, "error": 1, "type": "addition"}]}

{"reactant": "CC(C)C(P)Br", "reactions_kcal_mol": [{"product": "Br.CC(C)C=P", "reaction_energy": 19, "barrier": 47, "error": 1, "type": "loss of hydrogen bromide"}, {"product": "Br.CC(C)=CP", "reaction_energy": 18, "barrier": 51, "error": 1, "type": "loss of hydrogen bromide"}, {"product": "C[C@H](Br)[C@@H](C)P", "reaction_energy": 0, "barrier": 65, "error": 1}, {"product": "Br.C[C@@H]1C[C@H]1P", "reaction_energy": 26, "barrier": 86, "error": 2, "type": "loss of hydrogen bromide"}, {"product": "CCC.P=CBr", "reaction_energy": 26, "barrier": 91, "error": 1}]}

{"reactant": "C#C[C@@H](S)[C@H]1N=CNO1", "reactions_kcal_mol": [{"product": "C#C[C@H]1S[C@H]2NO[C@@H]1N2", "reaction_energy": -1, "barrier": 35, "error": 1}, {"product": "SC=C=CC1N=CON1", "reaction_energy": -5, "barrier": 41, "error": 1, "type": "[3,3] sigmatropic shift"}, {"product": "C#CC=S.C1=NCNO1", "reaction_energy": 22, "barrier": 53, "error": 1}, {"product": "C=C=CS.c1ncon1", "reaction_energy": -10, "barrier": 60, "error": 1}, {"product": "C=C1S[C@H]1[C@H]1N=CNO1", "reaction_energy": -11, "barrier": 63, "error": 1}]}

{"reactant": "CC(C)(S)OC=N", "reactions_kcal_mol": [{"product": "CC(C)=S.NC=O", "reaction_energy": 0, "barrier": 40, "error": 1}, {"product": "CC(C)=S.N=CO", "reaction_energy": 11, "barrier": 48, "error": 1}, {"product": "C=C(C)S.NC=O", "reaction_energy": 4, "barrier": 50, "error": 1}, {"product": "C[C-](C)[SH+]OC=N", "reaction_energy": 48, "barrier": 59, "error": 1, "type": "[1,2] shift of a group"}, {"product": "CC(C)=O.N=CS", "reaction_energy": 11, "barrier": 62, "error": 1, "type": "loss of acetone"}, {"product": "C#N.CC(C)(O)S", "reaction_energy": 10, "barrier": 66, "error": 1, "type": "loss of hydrogen cyanide"}, {"product": "C.CC(=S)OC=N", "reaction_energy": 14, "barrier": 93, "error": 2, "type": "loss of methane"}]}

{"reactant": "C[C@@H](N)O[C@](C)(Cl)CS", "reactions_kcal_mol": [{"product": "C=C(CS)OC(C)N.Cl", "reaction_energy": 19, "barrier": 31, "error": 1, "type": "loss of hydrogen chloride"}, {"product": "C=C(Cl)CS.CC(N)O", "reaction_energy": 22, "barrier": 77, "error": 1}, {"product": "C.CC(Cl)(CS)OC=N", "reaction_energy": 14, "barrier": 95, "error": 2, "type": "loss of methane"}]}

{"reactant": "CC(F)(Cl)COCN", "reactions_kcal_mol": [{"product": "C/C(F)=C\\OCN.Cl", "reaction_energy": 20, "barrier": 53, "error": 1, "type": "loss of hydrogen chloride"}, {"product": "C=N.CC(F)(Cl)CO", "reaction_energy": 17, "barrier": 55, "error": 1}, {"product": "C=C(F)COCN.Cl", "reaction_energy": 22, "barrier": 56, "error": 1, "type": "loss of hydrogen chloride"}, {"product": "C/C(F)=C/OCN.Cl", "reaction_energy": 20, "barrier": 56, "error": 1, "type": "loss of hydrogen chloride"}, {"product": "C/C(Cl)=C/OCN.F", "reaction_energy": 14, "barrier": 66, "error": 1, "type": "loss of hydrogen fluoride"}, {"product": "C=C(Cl)COCN.F", "reaction_energy": 18, "barrier": 69, "error": 1, "type": "loss of hydrogen fluoride"}, {"product": "C/C(Cl)=C\\OCN.F", "reaction_energy": 14, "barrier": 69, "error": 1, "type": "loss of hydrogen fluoride"}, {"product": "CC(Cl)(CF)OCN", "reaction_energy": 3, "barrier": 80, "error": 1}]}